Substituent effects on [R]CC(F)S(C)(=O)=O (loss of hydrogen fluoride), calculated (gas phase, electronic energies; products apart; closed-shell steps only; lowest routes found; ±3 kJ/mol)

R = hydroxy: CS(=O)(=O)C(F)CO → CS(=O)(=O)/C=C/O.F

barrier, reaction energy (kJ/mol)
- trimethylsilyl  269  50
- H  272  62
- cyclopropyl  275  39
- hydroxy  289  25
- difluoromethyl  299  61